Loss of hydrogen chloride, calculated barrier and reaction energy (gas phase, electronic energies; products apart; closed-shell steps only; ±2 kJ/mol)

(barrier, reaction energy; kJ/mol)
CCCC(N)C(=N)Cl → CCCC(N)C#N.Cl: 166, 22
C/C=C(/CC)C(=O)Cl → C=CC(=C=O)CC.Cl: 189, 114
CCCC(N)C(=N)Cl → CCCC1NC1=N.Cl: 218, 168
C/C=C(Cl)/C(C)=N\C → C=NC(C)=C=CC.Cl: 274, 133